[R]CC(Cl)CCl (loss of hydrogen chloride): computed barriers against R (electronic energies, gas phase; products apart; closed-shell steps only; lowest routes found; machine-learned potential, ±0.6 kcal/mol)

R = ethyl: CCCC(Cl)CCl → CC/C=C/CCl.Cl

| R | barrier (kcal/mol) | reaction energy (kcal/mol) |
|---|---|---|
| ethyl | 57.5 | 19.4 |
| H | 59.7 | 21.9 |
| 2-oxopropyl | 61.4 | 20.2 |
| 2-furyl | 61.8 | 15.9 |
| amino | 62.0 | 14.6 |
| trifluoromethyl | 62.1 | 20.2 |
| difluoromethyl | 63.2 | 21.5 |